Isomers by computed energy, kcal/mol (gas phase, no zero-point energy; best shapes found)

isomer,energy
C/C=C(/C)OC(C)(C)Cl,0.0
C/C=C(/C)OC(C)CCl,5.0 ± 0.6
C/C(=[O+]\[C-](C)C)C(C)Cl,48.1 ± 0.6

isomer,energy
CC(C)C1C[SiH2]N1O,0.0
CC(C)/C(C[SiH3])=N\O,1.3 ± 0.6
CC(C)/C(C[SiH2-])=[NH+]\O,44.3 ± 0.6

isomer,energy
C[C@@H]1C[C@@H](N)CN1C,0.0
CC(C)N(C)/C=C/N,14.7 ± 0.6
CC(C)N(C)CC=N,14.9 ± 0.6
CCCN(C)CC=N,16.3 ± 0.6

isomer,energy
C=C1CC(C)CC1=N,0.0
C=C1C[C@H]2C[C@]1(N)C2,17.8 ± 0.6
C=CCC(=C)C(=C)N,21.2 ± 0.6
C=CCC1CC(=N)C1,24.6 ± 0.6
C=C(C)C1(N)C=CC1,33.6 ± 0.6

isomer,energy
C=C[C@@]1(C)CN[C@H](C)S1,0.0
C=CC1(C)CNCCS1,3.3 ± 0.6
C=CC(C)(S)C/N=C/C,13.3 ± 0.6
C=NC(C)S/C(C)=C\C,15.1 ± 0.6
C=CSC(C)(C=C)CN,18.9 ± 0.6
C=C[C@H](C)S[C@@H](C)N=C,19.4 ± 0.6

isomer,energy
C/C=C1/SC[C@@H](N)[C@@H]1C,0.0
C=C(N)C(C)/C(S)=C\C,16.1 ± 0.6
CC#C[C@@H](C)[C@H](N)CS,32.4 ± 0.6
C/C=C1/S[CH-][C@@H]([NH3+])[C@@H]1C,62.6 ± 0.6
CC1NC2C[SH+][C-]1C2C,63.3 ± 0.6

isomer,energy
CCN(CO)/C(C=O)=N/C,0.0
CCN1COCN/C1=C\O,3.3 ± 0.7
C=N/C(=C\O)N(CC)CO,10.3 ± 0.7

isomer,energy
OCC1=NOC1,0.0
C=C(CO)N=O,0.1 ± 2.0
ON=C1COC1,0.5 ± 2.0
OCC12CN1O2,23.2 ± 2.0

isomer,energy
COCC(CS)CCC(C)=O,0.0
CCC(CS)(COC)C(C)=O,1.4 ± 0.8
COC[C@@]1(CS)CC[C@]1(C)O,13.0 ± 0.8

isomer,energy
CCC(S)(Br)OCC(C)=S,0.0
CCC(S)(Br)O/C=C(\C)S,1.9 ± 0.7
C=C(S)COC(S)(Br)CC,4.3 ± 0.7